Calculated reaction energies (electronic energies, gas phase; reactants and products apart; machine-learned potential)

product, reaction energy (kcal/mol)

**COC(C)/C=C(/C)NPC**
C/C=C/C(C)=N/PC.CO	14.1 ± 0.7
C/C=C\C(C)=N\PC.CO	17.3 ± 0.7
C/C=C/C(C)NPC.C=O	18.2 ± 0.7

---

**C=C=C1OC1=S.NN1C2=C1C2**
C=C=C1C(=O)S[C@@]23C[C@@]12N3N	-149.5 ± 0.8
C=C(C([O-])=C=S)C1=C(N=[NH2+])C1	-124.0 ± 2.2
N/N=C1/CC12C/C2=C1/SC1=O	-134.0 ± 0.8

---

**CC(Cl)C1=C(F)OCC1=S**
CC(Cl)/C(C(=O)F)=C1/CS1	1.1 ± 0.7
CC(Cl)c1c(S)coc1F	1.7 ± 0.7
C[C@@H](Cl)[C@@H]1C([S-])=C[O+]=C1F	42.1 ± 0.7
C=CCl.FC1=C=C(S)CO1	79.0 ± 0.7